Lowest calculated barriers found (gas phase, electronic energies; relative to separate molecules; products apart, ions in contact)

**CC(=O)NN1[C@@H]2C[C@@H]21**
  C=C/C=N/NC(C)=O   energy change -216 ± 2 kJ/mol, Ea = 72 ± 2 kJ/mol
  CC(=N)OC1CC=N1   energy change -176 ± 2 kJ/mol, Ea = 158 ± 2 kJ/mol
**CO/C=C\N=S.OC1OCNP1**
  CO/C=C\N=[SH+].OC1OCN[P-]1   energy change 59 ± 9 kJ/mol, Ea = 87 ± 9 kJ/mol
  C=N.COC(O)/C=N/SPC=O   energy change -46 ± 9 kJ/mol, Ea = 144 ± 9 kJ/mol
  COC/C=N/S.O=C1OCNP1   energy change -116 ± 9 kJ/mol, Ea = 162 ± 9 kJ/mol
  COC/C=N/SOC1OCNP1   energy change -81 ± 9 kJ/mol, Ea = 217 ± 9 kJ/mol
**CC=S.S=CCCOCl**
  CC(S)S/C=C/COCl   energy change -88 ± 3 kJ/mol, Ea = 60 ± 3 kJ/mol
  C=CSSCCCOCl   energy change -111 ± 3 kJ/mol, Ea = 72 ± 3 kJ/mol
**C=C1[C@@H](N)CC[C@@H]1BN**
  B=N.CC1=CCCC1N   energy change 131 ± 3 kJ/mol, Ea = 199 ± 3 kJ/mol
  C[C@]12N[C@H]1CC[C@@H]2BN   energy change 35 ± 3 kJ/mol, Ea = 306 ± 3 kJ/mol
  C=CC(BN)CCC=N   energy change 66 ± 3 kJ/mol, Ea = 337 ± 9 kJ/mol
  C=CC(N)/C(C)=C/BN   energy change 60 ± 3 kJ/mol, Ea = 341 ± 9 kJ/mol
  C=CC(BN)/C(C)=C/N   energy change 66 ± 3 kJ/mol, Ea = 343 ± 9 kJ/mol
  B=N.C=C1CCCC1N   energy change 146 ± 3 kJ/mol, Ea = 351 ± 3 kJ/mol
  N[C@H]1CC[C@@H]2BNC[C@@H]12   energy change 10 ± 3 kJ/mol, Ea = 383 ± 3 kJ/mol
  C=C(C=N)C(BN)CC   energy change 31 ± 3 kJ/mol, Ea = 415 ± 3 kJ/mol
**C=C=C=C(C)C1(C)C=COC1**
  C[C@@]12C#CC[C@H]3OC[C@]1(C)[C@H]32   energy change 73 ± 2 kJ/mol, Ea = 178 ± 2 kJ/mol
  C=C=C1[C@@H]2OC[C@@]3(C)[C@@H]2[C@@]13C   energy change 28 ± 2 kJ/mol, Ea = 182 ± 3 kJ/mol
  C=C(C#CC)C1(C)C=COC1   energy change -41 ± 2 kJ/mol, Ea = 262 ± 2 kJ/mol
  C=C=C=C(C)[C@]1(C)[C@@H]2CO[C@@H]21   energy change 137 ± 2 kJ/mol, Ea = 408 ± 2 kJ/mol
**CC1CCC(O)=C2CP21**
  C=C1P2[C@@H](C)CC[C@@]12O   energy change -26 ± 3 kJ/mol, Ea = 91 ± 9 kJ/mol
  C[C@@H]1CCC(=O)[C@@H]2CP12   energy change -127 ± 3 kJ/mol, Ea = 145 ± 3 kJ/mol
  C=C(O)C1=PC1.C=CC   energy change 133 ± 3 kJ/mol, Ea = 210 ± 3 kJ/mol
  C=CCCC(O)C1=PC1   energy change 77 ± 3 kJ/mol, Ea = 239 ± 3 kJ/mol
  C/C=C/CC(O)C1=PC1   energy change 64 ± 3 kJ/mol, Ea = 307 ± 3 kJ/mol
**BrC1CCCN1.COOC(=S)S**
  COO.S=C(S)N1CCCC1Br   energy change -35 ± 4 kJ/mol, Ea = 166 ± 4 kJ/mol
**CC1=NC(N)=C(F)C1**
  CC1C=C(F)C(N)=N1   energy change -27 ± 2 kJ/mol, Ea = 121 ± 2 kJ/mol
  CC1=CC(F)C(N)=N1   energy change -21 ± 2 kJ/mol, Ea = 157 ± 2 kJ/mol
  CC1=[NH+]C([NH-])=C(F)C1   energy change 167 ± 2 kJ/mol, Ea = 260 ± 2 kJ/mol
  C=C1CC(F)C(N)=N1   energy change -35 ± 2 kJ/mol, Ea = 279 ± 2 kJ/mol
  C=C1CC(F)=C(N)N1   energy change 40 ± 2 kJ/mol, Ea = 314 ± 2 kJ/mol
  CC1=NC(=N)C=C1.F   energy change 16 ± 3 kJ/mol, Ea = 354 ± 2 kJ/mol